Calculated reaction energies (electronic energies, gas phase; relative to separate molecules; products apart, ions in contact; closed-shell steps only)

From O=[N+]([O-])/C=C\[N+](=O)[O-].S
  O=[N+]([O-])/C=C\N(O)OS   energy change +32 ± 3 kJ/mol  (addition)

---

From C=C(C)NOCCC
  CC(C)=N.CCC=O   energy change -139 ± 2 kJ/mol

---

From CN(C)C.CP(C)/C=C/[N+](=O)[O-]
  CP(C)C=C=[N+]([O-])[O-].C[NH+](C)C   energy change +122 ± 4 kJ/mol  (hydrogen transfer between molecules)

---

From CP(C)C.O=[N+]([O-])/C=C\Cl
  CP1(C)(C)ON(/C=C\Cl)O1   energy change -82 ± 3 kJ/mol  ([3+1] cycloaddition)
  CON(/C=C\Cl)OP(C)C   energy change -30 ± 3 kJ/mol

---

From C=CCc1ccc([CH2+])cc1
  [CH2+]c1ccc(/C=C/C)cc1   energy change -49 ± 2 kJ/mol
  C=c1ccc(=CC[CH2+])cc1   energy change +188 ± 9 kJ/mol  ([1,2] hydrogen shift)
  C=CCC12C=C[C+](C=C1)C2   energy change +291 ± 2 kJ/mol  (ring closure (ring of 5))
  C=CC[C+]1C=C[C@@]23C[C@H]2[C@@H]13   energy change +217 ± 2 kJ/mol

---

From CCC(C=N)CCl
  C=C.N/C=C\CCl   energy change +113 ± 2 kJ/mol  (loss of ethylene)
  C=C.N/C=C/CCl   energy change +116 ± 2 kJ/mol  (loss of ethylene)
  C=C(C=N)CC.Cl   energy change +58 ± 2 kJ/mol  (loss of hydrogen chloride)
  CC/C(=C/N)CCl   energy change -1 ± 2 kJ/mol  ([1,3] hydrogen shift)
  CCC(Cl)CC=N   energy change -6 ± 2 kJ/mol
  CC/C=C/Cl.[CH]N   energy change +273 ± 2 kJ/mol
  C#N.CCCCCl   energy change +38 ± 2 kJ/mol  (loss of hydrogen cyanide)

---

From C/C=C(/CC)CC(=O)O
  C=C(CC)CC.O=C=O   energy change -18 ± 2 kJ/mol  (loss of carbon dioxide)
  C=CC1(CC)CC1(O)O   energy change +155 ± 2 kJ/mol
  C=CC(=C)CC.O=CO   energy change +112 ± 2 kJ/mol  (loss of formic acid)
  C/C=C(\C)CC.O=C=O   energy change -23 ± 2 kJ/mol  (loss of carbon dioxide)
  C/C=C1/CC(O)(O)C1C   energy change +116 ± 2 kJ/mol
  C/C=C1/C[C@@H](O)O[C@H]1C   energy change +67 ± 2 kJ/mol

---

From BC.CC(C)/C=C/[N+](=O)[O-]
  CBO/[N+]([O-])=C\CC(C)C   energy change -211 ± 3 kJ/mol  (addition)

---

From CCCO/C(O)=N/C#CF
  CCCOC(=O)N=C=CF   energy change -102 ± 3 kJ/mol  ([1,5] hydrogen shift)

---

From C#CC(=N)C[C@@H]1C[C@H]1O
  C#CC(=N)CCCC=O   energy change -71 ± 3 kJ/mol
  C#CC(=N)CC(C)C=O   energy change -79 ± 3 kJ/mol
  C#CC(=N)CC1=CC1.O   energy change +154 ± 3 kJ/mol  (loss of water)
  C=C1N=C1C[C@@H]1C[C@H]1O   energy change +60 ± 3 kJ/mol

---

From C[Si](C)(C)/C=C/[N+](=O)[O-]
  C[Si](C)(C)/C=C/ON=O   energy change -1 ± 3 kJ/mol  ([1,2] shift of a group)
  C[Si](C)(C)C=C=[N+]([O-])O   energy change +151 ± 3 kJ/mol  ([1,3] hydrogen shift)
  C[Si]1(C)CC1/C=[N+](\[O-])O   energy change +124 ± 3 kJ/mol

---

From CC(F)C(N)=C(O)O
  C/C=C(/N)C(=O)O.F   energy change -34 ± 2 kJ/mol  (loss of hydrogen fluoride)
  CC(F)C(N)=C=O.O   energy change +93 ± 2 kJ/mol  (loss of water)
  C/C(F)=C(\N)C(=O)O.[H][H]   energy change +62 ± 2 kJ/mol  (loss of hydrogen)
  C.N/C(=C\F)C(=O)O   energy change -6 ± 2 kJ/mol  (loss of methane)
  C.N/C(=C/F)C(=O)O   energy change +22 ± 2 kJ/mol  (loss of methane)